Computed reactions, easiest found (electronic energies, gas phase; products apart; closed-shell steps only)

# COC(Cl)CCC1CC1
→ CO/C=C/CC1CC1.Cl: activation energy 40.7 ± 0.6 kcal/mol; energy change 20.6 ± 0.6 kcal/mol  (loss of hydrogen chloride)
→ C=C(C)CCC(Cl)OC: activation energy 71.8 ± 2.1 kcal/mol; energy change -8.1 ± 0.6 kcal/mol
→ CC/C=C/CC(Cl)OC: activation energy 97.5 ± 0.6 kcal/mol; energy change -7.2 ± 0.6 kcal/mol
# O=CC(Cl)CCc1ccc(C(F)(F)F)cc1
→ O/C=C(/Cl)CCc1ccc(C(F)(F)F)cc1: activation energy 71.0 ± 1.1 kcal/mol; energy change 6.8 ± 1.1 kcal/mol  ([1,3] hydrogen shift)
# CSC(Cl)CCC(C)C
→ CS/C=C\CC(C)C.Cl: activation energy 41.4 ± 0.6 kcal/mol; energy change 17.1 ± 0.6 kcal/mol  (loss of hydrogen chloride)
→ CS/C=C/CC(C)C.Cl: activation energy 42.5 ± 0.6 kcal/mol; energy change 17.9 ± 0.6 kcal/mol  (loss of hydrogen chloride)
→ CSC(CCl)CC(C)C: activation energy 77.2 ± 0.6 kcal/mol; energy change -0.3 ± 0.6 kcal/mol
# NC(=O)C(Cl)CCCF
→ N=C(O)C(Cl)CCCF: activation energy 48.4 ± 0.6 kcal/mol; energy change 12.6 ± 0.6 kcal/mol  ([1,3] hydrogen shift)
→ Cl.NC(=O)/C=C/CCF: activation energy 57.8 ± 0.6 kcal/mol; energy change 17.4 ± 0.6 kcal/mol  (loss of hydrogen chloride)
→ C=CCC(Cl)C(N)=O.F: activation energy 62.5 ± 0.6 kcal/mol; energy change 13.3 ± 0.6 kcal/mol  (loss of hydrogen fluoride)
→ N/C(O)=C(\Cl)CCCF: activation energy 66.2 ± 0.6 kcal/mol; energy change 23.5 ± 0.6 kcal/mol  ([1,3] hydrogen shift)
→ NC(=O)C(CCl)CCF: activation energy 70.3 ± 0.6 kcal/mol; energy change -0.2 ± 0.6 kcal/mol
→ N[C@]1(O)[C@@H](Cl)CC[C@H]1F: activation energy 87.5 ± 0.6 kcal/mol; energy change 14.1 ± 0.6 kcal/mol
→ FCCCCCl.N=C=O: activation energy 89.2 ± 0.6 kcal/mol; energy change 16.1 ± 0.6 kcal/mol  (loss of isocyanic acid)
# C#CCC(Cl)CC
→ C#C/C=C/CC.Cl: activation energy 56.3 ± 0.5 kcal/mol; energy change 17.8 ± 0.5 kcal/mol  (loss of hydrogen chloride)
→ C#CC/C=C/C.Cl: activation energy 57.8 ± 0.5 kcal/mol; energy change 19.8 ± 0.5 kcal/mol  (loss of hydrogen chloride)
→ C/C=C/Cl.C=C=C: activation energy 62.8 ± 0.5 kcal/mol; energy change 26.1 ± 0.5 kcal/mol
→ C/C=C\Cl.C=C=C: activation energy 63.6 ± 0.5 kcal/mol; energy change 25.6 ± 0.5 kcal/mol
→ C#CCCC(C)Cl: activation energy 70.3 ± 0.5 kcal/mol; energy change -0.3 ± 0.5 kcal/mol
→ C=C1CCC(Cl)C1: activation energy 82.2 ± 2.1 kcal/mol; energy change -27.9 ± 0.5 kcal/mol
# CCC(Cl)C(F)F
→ C/C=C/C(F)F.Cl: activation energy 62.4 ± 0.5 kcal/mol; energy change 17.6 ± 0.5 kcal/mol  (loss of hydrogen chloride)
→ CC[C@H](F)[C@H](F)Cl: activation energy 66.4 ± 0.5 kcal/mol; energy change 6.8 ± 0.5 kcal/mol
→ CC/C(Cl)=C\F.F: activation energy 72.3 ± 0.5 kcal/mol; energy change 21.7 ± 0.5 kcal/mol  (loss of hydrogen fluoride)
→ CCC=C(F)F.Cl: activation energy 72.4 ± 0.5 kcal/mol; energy change 22.9 ± 0.5 kcal/mol  (loss of hydrogen chloride)
→ CC/C(Cl)=C/F.F: activation energy 73.3 ± 0.5 kcal/mol; energy change 21.5 ± 0.5 kcal/mol  (loss of hydrogen fluoride)
→ CC(CCl)C(F)F: activation energy 86.3 ± 0.5 kcal/mol; energy change -1.3 ± 0.5 kcal/mol
→ CCF.F/C=C/Cl: activation energy 110.8 ± 0.5 kcal/mol; energy change 36.6 ± 0.5 kcal/mol